Lowest calculated barriers found (electronic energies, gas phase; products apart; closed-shell steps only; from a machine-learned potential)

reaction, barrier, reaction energy (kcal/mol)
C=C=C(C)C/C(C)=C/N >> C=C/C(C)=C/C(C)=C/N  63.1 ± 0.6  -16.1 ± 0.6
C=C=C(C)C/C(C)=C/N >> C=C[C@]1(C)C[C@@]1(C)C=N  69.8 ± 0.6  -5.6 ± 0.6
C=C=C(C)C/C(C)=C/N >> C=C=C(C)CC(C)C=N  73.5 ± 0.6  -0.4 ± 0.6
CC1=C[C@H]([C@]2(C)CN2)C1 >> C=C(C)/C=C/C1(C)CN1  34.3 ± 0.6  -8.8 ± 0.6
CC1=C[C@H]([C@]2(C)CN2)C1 >> CC1=NC1.CC1C=CC1  57.0 ± 0.6  +33.6 ± 0.6
CC1=C[C@H]([C@]2(C)CN2)C1 >> C=C(CN)C1C=C(C)C1  67.8 ± 0.6  -6.8 ± 0.6
CC1=C[C@H]([C@]2(C)CN2)C1 >> C/N=C(/C)C1C=C(C)C1  68.7 ± 0.6  -8.7 ± 0.6
CC1=C[C@H]([C@]2(C)CN2)C1 >> C=C(C)C1C=C(C)CN1  74.5 ± 2.1  -25.7 ± 0.6
CC1=C[C@H]([C@]2(C)CN2)C1 >> C[C@@H]1C[C@@H]2[C@H]1N1C[C@@]21C  89.2 ± 0.7  +4.4 ± 0.6